Computed reactant, transition state and product (electronic energies, gas phase; ±2 kJ/mol)

CC(Cl)(CF)SC=O → CC(=S)CF.O=CCl

Reactant (Å):
C 1.48 -1.05 -0.36
C 0.40 0.01 -0.18
Cl 0.95 1.54 -0.94
C -0.88 -0.37 -0.90
F -1.34 -1.58 -0.40
S 0.19 0.22 1.61
C -1.07 1.44 1.76
O -1.67 1.99 0.88
H 1.68 -1.17 -1.42
H 2.40 -0.74 0.14
H 1.13 -1.99 0.06
H -0.66 -0.51 -1.96
H -1.65 0.38 -0.77
H -1.24 1.66 2.83

Transition state (Å), 195 kJ/mol above it:
C 1.45 -1.27 -0.15
C 0.25 -0.47 0.22
Cl 0.43 2.00 -0.69
C -0.89 -0.52 -0.77
F -1.38 -1.82 -0.64
S 0.07 0.10 1.75
C -0.91 1.90 1.17
O -2.06 1.92 0.93
H 1.86 -0.83 -1.07
H 2.21 -1.26 0.62
H 1.14 -2.29 -0.38
H -0.53 -0.40 -1.79
H -1.69 0.17 -0.55
H -0.25 2.58 1.69

Product (Å), at +63 kJ/mol:
C 1.32 -1.98 0.13
C 0.43 -0.81 0.43
Cl 0.36 3.13 -0.78
C -0.74 -0.59 -0.49
F -0.94 -1.69 -1.31
S 0.68 0.22 1.66
C -1.00 2.88 0.33
O -2.04 2.44 -0.03
H 1.68 -1.90 -0.90
H 2.15 -2.01 0.82
H 0.74 -2.90 0.18
H -0.54 0.27 -1.12
H -1.65 -0.42 0.08
H -0.73 3.18 1.34

Bond lengths, start to saddle to product (Å; atoms in order): C2–Cl3 1.79, 2.64, 4.12; S6–C7 1.76, 2.13, 3.41; Cl3–C7 3.38, 2.30, 1.77


CCC1(CS)CCB1N → CCC1=CB(N)CC1.S (loss of hydrogen sulfide)

Reactant (Å):
C -1.47 -1.68 0.58
C -0.08 -1.46 0.01
C 0.36 -0.00 -0.05
C 1.67 0.15 -0.83
S 3.13 -0.66 -0.10
C 0.44 0.79 1.30
C -0.20 2.08 0.70
B -0.64 1.16 -0.51
N -1.60 1.25 -1.51
H -1.53 -1.34 1.62
H -1.73 -2.74 0.57
H -2.23 -1.15 0.01
H -0.04 -1.87 -1.01
H 0.65 -2.03 0.60
H 1.97 1.20 -0.88
H 1.56 -0.21 -1.85
H 2.74 -1.92 -0.31
H 1.44 0.88 1.71
H -0.21 0.34 2.05
H -0.96 2.57 1.32
H 0.55 2.82 0.44
H -2.18 2.06 -1.64
H -1.78 0.52 -2.17

Transition state (Å), 220 kJ/mol above it:
C -1.62 -1.75 0.86
C -0.22 -1.65 0.25
C 0.33 -0.27 0.19
C 1.06 0.19 -0.92
S 3.67 -0.02 -0.62
C 0.36 0.68 1.37
C -0.14 1.98 0.66
B -0.34 1.23 -0.70
N -1.24 1.39 -1.76
H -1.62 -1.40 1.89
H -1.96 -2.78 0.86
H -2.33 -1.15 0.29
H -0.22 -2.08 -0.76
H 0.48 -2.25 0.83
H 1.73 1.06 -0.86
H 1.09 -0.38 -1.84
H 3.37 -1.27 -0.99
H 1.38 0.76 1.76
H -0.31 0.37 2.16
H -1.05 2.38 1.11
H 0.61 2.78 0.65
H -1.85 2.19 -1.82
H -1.30 0.77 -2.54

Product (Å), at -55 kJ/mol:
C -1.12 -2.48 1.30
C -0.01 -1.94 0.40
C -0.20 -0.50 0.04
C -0.39 -0.01 -1.21
S 3.37 0.84 -0.16
C -0.18 0.56 1.11
C -0.31 1.92 0.40
B -0.53 1.53 -1.12
N -0.78 2.41 -2.18
H -1.17 -1.94 2.24
H -0.96 -3.53 1.52
H -2.09 -2.38 0.81
H 0.06 -2.53 -0.51
H 0.95 -2.04 0.92
H 2.20 0.38 -0.64
H -0.43 -0.67 -2.06
H 4.01 -0.30 -0.45
H 0.74 0.48 1.70
H -1.00 0.39 1.82
H -1.12 2.53 0.81
H 0.60 2.51 0.52
H -0.85 3.41 -2.05
H -0.90 2.12 -3.13

Changing bonds at start, saddle and product (Å; atoms numbered as listed): C3–B8 1.60, 1.87, 2.36; C4–S5 1.82, 2.64, 3.99; C4–H15 1.09, 1.10, 2.68; C4–B8 2.54, 1.76, 1.55; S5–H15 2.33, 2.23, 1.34


C[C@@H]1C[C@H](N=N)C1 → CC1CCC1.N#N (loss of nitrogen)

Reactant (Å):
C 1.92 -1.30 -0.16
C 0.45 -0.96 -0.01
C -0.21 -0.07 -1.08
C -1.01 0.62 0.04
N -1.12 2.07 -0.07
N -2.24 2.58 -0.04
C 0.04 0.10 1.04
H 2.30 -1.81 0.73
H 2.50 -0.39 -0.30
H 2.09 -1.94 -1.02
H -0.14 -1.87 0.14
H -0.78 -0.54 -1.88
H 0.51 0.63 -1.50
H -2.00 0.17 0.20
H -2.98 1.85 0.08
H -0.30 -0.22 2.01
H 0.83 0.85 1.16

Transition state (Å), 237 kJ/mol above it:
C 2.03 -1.44 -0.17
C 0.54 -1.28 -0.02
C -0.21 -0.48 -1.12
C -0.86 0.31 -0.02
N -1.52 3.55 -0.13
N -2.66 3.57 0.14
C 0.03 -0.26 1.04
H 2.47 -1.90 0.72
H 2.51 -0.47 -0.31
H 2.28 -2.07 -1.03
H 0.06 -2.25 0.13
H -0.86 -1.05 -1.79
H 0.47 0.11 -1.74
H -1.66 1.02 -0.01
H -3.13 2.65 0.33
H -0.45 -0.68 1.93
H 0.82 0.42 1.38

Product (Å), at -232 kJ/mol:
C 1.87 -1.34 -0.41
C 0.43 -0.94 -0.24
C -0.29 -0.20 -1.40
C -1.03 0.65 -0.35
N -2.02 2.75 2.16
N -2.80 2.11 2.59
C 0.08 0.27 0.66
H 2.29 -1.72 0.52
H 2.47 -0.48 -0.72
H 1.98 -2.12 -1.17
H -0.17 -1.80 0.06
H -0.89 -0.80 -2.09
H 0.42 0.40 -1.97
H -1.18 1.71 -0.56
H -1.98 0.20 -0.07
H -0.20 0.07 1.69
H 0.89 1.00 0.64

Changing bonds at start, saddle and product (Å; atoms numbered as listed): C4–N5 1.45, 3.31, 3.41; N6–H15 1.04, 1.05, 3.37; C4–H15 2.32, 3.29, 1.09